Loss of ammonia, calculated (gas phase, no zero-point energy; products apart; closed-shell steps only; ±3 kJ/mol)

(reaction energy, barrier; kJ/mol)
NN1C[C@H]2CCC(=S)[C@H]21>>N.S=C1CCC2CN=C12  28  266
C[C@@H](Cl)N(C)[C@H](C)SN>>CC(=S)N(C)C(C)Cl.N  -26  225
CC(C)(N)C(N)C=O>>C=C(C)C(N)C=O.N  72  291
CC[C@H](C)[C@](N)(O)COCN>>CCC(C)C(=O)COCN.N  41  176
CC1(N)CCONC1>>CC1=CNOCC1.N  67  310
NNCSC(=O)C(=O)O>>N.N=CSC(=O)C(=O)O  -36  248